Computed reactions and barriers (gas phase, no zero-point energy; products apart; ±0.6 kcal/mol)

C1CC[SiH](OC([NH2:1])=[O:2])C1>>C1CC[SiH](OC(=[NH:1])[OH:2])C1
broken N1–H3; formed O2–H3
activation energy 52.5 kcal/mol; ΔE = 19.4 kcal/mol

O=[C:2]([NH2:1])[O:3][SiH]1CCCC1>>C1CC[SiH]([OH:3])C1.O=[C:2]=[NH:1]
broken N1–H4, C2–O3; formed O3–H4
activation energy 56.9 kcal/mol; ΔE = 22.7 kcal/mol

N[C:1](O[SiH]1CC[CH2:3]C1)=[O:2]>>N[C@:1]1([OH:2])O[Si@H]2CC[C@@H:3]1C2
broken C3–H4; formed C1–C3, O2–H4
activation energy 91.0 kcal/mol; ΔE = 23.4 kcal/mol

N[C:1](=O)[O:2][SiH:3]1CC[CH2:5][CH2:4]1>>C(C[CH:5]=[CH2:4])[SiH:3]=[O:2].N[CH:1]=O
broken C1–O2, Si3–C4, C5–H6; formed C1–H6
activation energy 92.8 kcal/mol; ΔE = 68.9 kcal/mol